Calculated reactions (gas phase, electronic energies; relative to separate molecules; closed-shell steps only)

# C=CCC(C)(N=N)OOC
* C=CCN/N=C(\C)OOC, Ea = 43.2 ± 0.7 kcal/mol
* C=CCC(C)=O.CO.N#N, Ea = 45.3 ± 2.1 kcal/mol
* C=CCC(=C)N=N.COO, Ea = 64.7 ± 0.7 kcal/mol

# C=CC(O)=C=N.CC1(C)OC1N
* C/C=C(\O)C(=N)C1(N)OC1(C)C, Ea = 59.9 ± 2.2 kcal/mol

# CC([O-])(O)CBr
* CC(=O)CO.[Br-], Ea = 12.2 ± 0.5 kcal/mol
* CCC(=O)O.[Br-], Ea = 24.4 ± 0.5 kcal/mol
* CBr.CC(=O)[O-], Ea = 29.1 ± 0.5 kcal/mol
* CC1(O)CO1.[Br-], Ea = 36.1 ± 0.5 kcal/mol
* CC(O)(O)[CH-]Br, Ea = 40.3 ± 0.4 kcal/mol
* C.O=C([O-])CBr, Ea = 44.1 ± 0.4 kcal/mol
* [CH2-]C(O)(O)CBr, Ea = 51.2 ± 0.4 kcal/mol

# CCCC(N)(CCl)SC
* CCCC(=N)CCl.CS, Ea = 48.9 ± 0.6 kcal/mol
* CC/C=C(/N)CCl.CS, Ea = 51.1 ± 0.6 kcal/mol
* CCCC([S-])(CCl)[NH2+]C, Ea = 68.6 ± 0.6 kcal/mol
* CCCC(=N)SC.CCl, Ea = 81.2 ± 0.6 kcal/mol
* CC/C=C(/N)SC.CCl, Ea = 89.4 ± 0.6 kcal/mol

# CN1NCC(N)C1=O
* Cn1[nH]ccc1=O.N, Ea = 70.2 ± 0.6 kcal/mol
* C/N=C(\[O-])C=[NH2+].C=N, Ea = 71.2 ± 0.6 kcal/mol
* CN([C]O)NCC=N, Ea = 72.2 ± 0.6 kcal/mol
* C=NC(=O)C(N)CN, Ea = 77.0 ± 0.6 kcal/mol
* CN1NCC(N)=C1O, Ea = 82.9 ± 0.6 kcal/mol
* CN1N2C[C@H](N)[C@]12O, Ea = 97.6 ± 0.6 kcal/mol

# C#COC[SiH](F)C#CO
* C[Si](F)(C#CO)C=C=O, Ea = 39.0 ± 0.7 kcal/mol
* C=C=O.C=[Si](F)C#CO, Ea = 44.6 ± 0.6 kcal/mol
* C#CO[Si](C)(F)C#CO, Ea = 58.2 ± 0.6 kcal/mol
* C#COC[SiH](F)C=C=O, Ea = 59.9 ± 0.6 kcal/mol

# C=C1CN2C[C@]1(ON)[C@H]2C
* C=C(C/N=C\C)C(=C)ON, Ea = 51.9 ± 2.1 kcal/mol
* C=CC1(ON)CNCC1=C, Ea = 86.3 ± 0.7 kcal/mol

# CCC1=C(C(C)=N)CC1
* C/C=C1\CC\C1=C(/C)N, Ea = 35.2 ± 0.6 kcal/mol
* C/C=C1/CC/C1=C(\C)N, Ea = 36.6 ± 0.6 kcal/mol
* C=C(CC)C(=C)C(C)=N, Ea = 37.2 ± 0.6 kcal/mol
* C/C(N)=C1\CCC12CC2, Ea = 57.1 ± 0.6 kcal/mol
* C=C.CCC#CC(C)=N, Ea = 88.8 ± 2.1 kcal/mol
* C.CCC1=C(C#N)CC1, Ea = 102.4 ± 0.7 kcal/mol